Lowest calculated barriers found (electronic energies, gas phase; products apart; from a machine-learned potential)

**CCC(O)Br**

| product | barrier (kcal/mol) | reaction energy (kcal/mol) | kind |
|---|---|---|---|
| Br.CCC=O | 29 ± 1 | 13 ± 1 | loss of hydrogen bromide |
| Br.C/C=C\O | 41 ± 1 | 21 ± 1 | loss of hydrogen bromide |
| Br.C/C=C/O | 41 ± 1 | 21 ± 1 | loss of hydrogen bromide |
| CC(O)CBr | 70 ± 1 | 0 ± 1 |  |
| C/C=C\Br.O | 79 ± 1 | 17 ± 1 | loss of water |
| C/C=C/Br.O | 79 ± 1 | 17 ± 1 | loss of water |
| CCC(=O)Br.[H][H] | 90 ± 1 | 18 ± 1 | loss of hydrogen |
| CC.O=CBr | 91 ± 1 | 13 ± 1 | loss of ethane |

**C=CCCC(C)C=C**

| product | barrier (kcal/mol) | reaction energy (kcal/mol) | kind |
|---|---|---|---|
| CC1=CCCCCC1 | 49 ± 1 | -20 ± 1 |  |
| CC1CC=CCCC1 | 50 ± 1 | -19 ± 1 |  |
| C[C@H]1CC=CC[C@@H]1C | 50 ± 1 | -24 ± 1 |  |
| CC1=CCC(C)CC1 | 50 ± 1 | -26 ± 1 |  |
| C=C1[C@H](C)CC[C@H]1C | 67 ± 2 | -20 ± 1 |  |
| C[C@H]1CC[C@@H]2C[C@H]1C2 | 83 ± 1 | -13 ± 1 |  |
| C=CCC[C@H]1C[C@@H]1C | 93 ± 2 | 6 ± 1 |  |

**O=[N+]([O-])CCC(Br)OC(F)(F)F**

| product | barrier (kcal/mol) | reaction energy (kcal/mol) | kind |
|---|---|---|---|
| Br.[O-][N+]1=CCC(OC(F)(F)F)O1 | 44 ± 1 | 19 ± 1 | loss of hydrogen bromide |
| C=CC(Br)OC(F)(F)F.O=NO | 52 ± 1 | 20 ± 1 |  |
| [O-][N+]1(Br)CCC(OC(F)(F)F)O1 | 58 ± 1 | 24 ± 1 |  |
| O=NOCCC(Br)OC(F)(F)F | 65 ± 1 | 2 ± 1 | [1,2] shift of a group |
| [O-]/[N+](O)=C\CC(Br)OC(F)(F)F | 67 ± 1 | 11 ± 1 | [1,3] hydrogen shift |

**CCC(Cl)Br**

| product | barrier (kcal/mol) | reaction energy (kcal/mol) | kind |
|---|---|---|---|
| Br.C/C=C\Cl | 55 ± 1 | 18 ± 1 | loss of hydrogen bromide |
| Br.C/C=C/Cl | 55 ± 1 | 19 ± 1 | loss of hydrogen bromide |
| C/C=C\Br.Cl | 60 ± 1 | 17 ± 1 | loss of hydrogen chloride |
| C/C=C/Br.Cl | 60 ± 1 | 17 ± 1 | loss of hydrogen chloride |
| CC[CH-][Cl+]Br | 68 ± 2 | 53 ± 1 | [1,2] shift of a group |
| Br.ClC1CC1 | 69 ± 1 | 27 ± 1 | loss of hydrogen bromide |
| CC(Br)CCl | 72 ± 1 | -4 ± 1 |  |
| CC(Cl)CBr | 76 ± 1 | -4 ± 1 |  |
| C=CBr.CCl | 98 ± 1 | 26 ± 1 | loss of chloromethane |